Computed activation energies (electronic energies, gas phase; relative to separate molecules)

C/C(N)=C\O.CP1CC1Cl
* C/C(N)=C\OP(C)C(C)Cl, activation energy 46.1 ± 0.7 kcal/mol
* CP1[C@@H](Cl)C[C@H](O)[C@@]1(C)N, activation energy 52.7 ± 2.1 kcal/mol
* C[C@@H](N)[C@@H](O)CP1C[C@@H]1Cl, activation energy 79.8 ± 2.1 kcal/mol
* C[C@@H](N)[C@@H](O)[C@]1(Cl)CP1C, activation energy 82.4 ± 0.7 kcal/mol